Loss of methanol, calculated (gas phase, no zero-point energy; products apart; closed-shell steps only)

barrier, reaction energy in kJ/mol
COCCC(C)=S → C=CC(C)=S.CO: 256 ± 2, 59 ± 2
CO[C@H](C)N[C@H](C)F → C/C=N/C(C)F.CO: 254 ± 2, 63 ± 2
CO[C@H](N)[C@@H](O)[C@H]1C[C@H]1C → CO.C[C@@H]1C[C@@H]1[C@H](O)C=N: 287 ± 3, 84 ± 3
C/N=C1/CC=CC1OC → C/N=C1\C=C=CC1.CO: 374 ± 3, 318 ± 9
CCC(C)/C(=N/C)OC → CCC(C)=C=NC.CO: 290 ± 3, 131 ± 3
CO[C@]1(O)CC(=S)C[C@@H]1N → CO.N=CCC(=S)C[C]O: 374 ± 3, 359 ± 3
CC/C=C(/C)COC → C=C(C)/C=C/C.CO: 283 ± 1, 42 ± 1
CC#CC(=S)OC → C=C=C=C=S.CO: 334 ± 2, 149 ± 2
CO[C@]1(C)C(C)=C[C@@H](C)[C@H]1C → CC1=CC(C)=C(C)C1C.CO: 253 ± 2, 44 ± 2
C=COC(C)(CC)OC → C=COC(=C)CC.CO: 294 ± 2, 96 ± 2
CO/C(=C(\C)F)C(C)OC → CO.COC(C)=C=C(C)F: 365 ± 3, 98 ± 3
COC(O)(O)N=O → CO.O=NC(=O)O: 177 ± 2, 50 ± 2